Isomers by computed energy, kJ/mol (gas phase, no zero-point energy; best shapes found; machine-learned potential, ±3 kJ/mol)

CCC(=O)N(CC)CCBr  0
C/C=C(/O)N(CC)CCBr  117
CCN(CCBr)C1(O)CC1  160
CC[NH+](CCBr)C1(O)[CH-]C1  439

---

C[C@H]1COCO[C@H]1F  0
C[C@H](F)[C@H]1COCO1  35
COCOC/C=C/F  142

---

O=C1OC(Cl)CC1(F)F  0
O=C1O[C@H](Cl)[C@@H](F)[C@H]1F  33
O=C(O)C(F)(F)/C=C/Cl  36
O=CC(F)(F)CC(=O)Cl  43
O=CCC(F)(F)C(=O)Cl  45

---

CC(=S)[C@H]1O[C@H]([SiH3])C(Cl)(Cl)S1  0
C=C(S)[C@H]1O[C@H]([SiH3])C(Cl)(Cl)S1  13
CC(=S)C(S)OC([SiH3])=C(Cl)Cl  61

---

C[C@@H]1[C@](C)(N)NC(=N)[C@@]1(C)N  0
C[C@H](C(C)(N)N)[C@](C)(N)C#N  59
CC(N)(N)[C@H]1CN[C][C@@]1(C)N  193
C[C@@H]1C(N)(N)CN[C][C@@]1(C)N  212

---

CSC(=S)SC=C=CCCl  0
C#CC(CCl)SC(=S)SC  7
CSC(=S)SC1=CC1CCl  70